Computed reactant, transition state and product (electronic energies, gas phase; ±0.5 kcal/mol)

C[Si@@H]1[C@@H](Cl)[C@H]2CP21 → C[Si@H](Cl)[C@H]1[C@H]2CP21

Reactant (Å):
C 0.121 -2.448 0.105
Si 0.037 -0.698 -0.511
C 0.779 0.579 0.680
Cl 2.330 1.398 0.265
C -0.409 1.507 0.702
C -0.846 1.992 -0.627
P -1.834 0.493 -0.097
H -0.254 -2.524 1.126
H -0.472 -3.110 -0.526
H 1.152 -2.806 0.090
H 0.547 -0.600 -1.896
H 0.934 0.128 1.659
H -0.603 2.122 1.572
H -0.151 1.912 -1.455
H -1.440 2.895 -0.636

Transition state (Å), 26 kcal/mol above it:
C 0.373 -2.408 0.011
Si 0.183 -0.627 -0.433
C 0.344 0.573 0.912
Cl 2.588 0.418 0.153
C -0.471 1.721 0.722
C -0.974 1.957 -0.648
P -1.874 0.474 0.048
H 0.035 -2.594 1.029
H -0.199 -3.041 -0.667
H 1.425 -2.679 -0.062
H 0.449 -0.275 -1.831
H 0.576 0.268 1.926
H -0.681 2.420 1.518
H -0.284 1.799 -1.470
H -1.597 2.834 -0.753

Product (Å), at -21 kcal/mol:
C 0.732 -2.328 0.038
Si 0.884 -0.514 -0.298
C -0.253 0.404 0.835
Cl 2.841 0.040 0.068
C -0.718 1.804 0.706
C -1.126 1.984 -0.699
P -2.056 0.638 0.235
H 0.985 -2.547 1.076
H -0.289 -2.664 -0.147
H 1.406 -2.896 -0.601
H 0.622 -0.207 -1.712
H -0.216 0.045 1.863
H -0.755 2.533 1.499
H -0.441 1.684 -1.482
H -1.722 2.860 -0.927

Changing bonds at start, saddle and product (Å; atoms numbered as listed): Si2–P7 2.26, 2.38, 3.20; C3–Cl4 1.80, 2.37, 3.21; Si2–Cl4 3.20, 2.69, 2.07; C3–P7 2.73, 2.38, 1.91


C[C+](C)C.O=CCCl → CC(C)(C)/[O+]=C\CCl (addition)

Reactant (Å):
C -1.514 -0.637 -1.579
O -1.015 0.041 -0.707
C -0.960 -1.902 -2.155
Cl 0.578 -2.399 -1.456
H -2.473 -0.332 -2.023
H -1.692 -2.695 -2.008
H -0.835 -1.765 -3.230
C -0.217 1.797 1.249
C 0.599 0.643 0.871
C 0.527 -0.577 1.676
C 1.693 0.819 -0.086
H -1.148 1.515 1.729
H -0.378 2.479 0.421
H 0.397 2.328 1.994
H -0.485 -0.784 2.011
H 0.977 -1.433 1.187
H 1.116 -0.344 2.575
H 2.547 1.130 0.535
H 1.501 1.614 -0.799
H 1.967 -0.112 -0.569

Transition state (Å), 1 kcal/mol above it:
C -1.357 -0.591 -1.410
O -0.943 0.166 -0.545
C -0.788 -1.837 -1.990
Cl 0.760 -2.396 -1.390
H -2.324 -0.325 -1.858
H -1.536 -2.618 -1.841
H -0.720 -1.675 -3.068
C -0.245 1.781 1.204
C 0.425 0.560 0.687
C 0.411 -0.623 1.580
C 1.597 0.777 -0.195
H -1.192 1.555 1.686
H -0.377 2.533 0.431
H 0.431 2.190 1.961
H -0.578 -0.805 1.992
H 0.811 -1.513 1.108
H 1.066 -0.355 2.416
H 2.387 1.145 0.468
H 1.407 1.550 -0.935
H 1.947 -0.136 -0.661

Product (Å), at 1 kcal/mol:
C -1.235 -0.588 -1.343
O -0.931 0.241 -0.483
C -0.621 -1.820 -1.897
Cl 0.915 -2.432 -1.338
H -2.194 -0.373 -1.825
H -1.385 -2.591 -1.768
H -0.567 -1.639 -2.976
C -0.262 1.789 1.202
C 0.283 0.533 0.579
C 0.301 -0.635 1.524
C 1.516 0.768 -0.244
H -1.204 1.607 1.709
H -0.387 2.577 0.462
H 0.466 2.125 1.939
H -0.682 -0.798 1.961
H 0.667 -1.545 1.063
H 0.981 -0.366 2.332
H 2.293 1.089 0.451
H 1.362 1.572 -0.960
H 1.865 -0.125 -0.748

Bond lengths, start to saddle to product (Å; atoms in order): O2–C9 2.34, 1.88, 1.64